Calculated relative energies of isomers, kcal/mol (gas phase, electronic energies; best shapes found)

Oc1cc(-c2cccs2)[nH]n1 < [O-]C1=N[NH+]=C(c2cccs2)C1 < Oc1cc(C=C=CC=S)[nH]n1
0.0, 21.0 ± 0.8, 46.2 ± 0.8

CC#Cc1cc([SiH3])n[nH]1 < CC#CC1C=C([SiH3])N=N1 < C=C=C=C1CC([SiH3])=NN1
0.0, 33.4 ± 0.6, 35.7 ± 0.6

COP(C)[C@@]1(Br)CO[C@H](N)C1 < COP(C)C(Br)(CO)CC=N < COP(C)C1(Br)CCNOC1
0.0, 11.9 ± 0.8, 34.8 ± 0.8

CC(=O)c1cc(C(F)F)n[nH]1 < O=CCc1cc(C(F)F)n[nH]1 < O=C/C=C1\CC(C(F)F)=NN1 < FC(F)c1cc(C2CO2)[nH]n1 < FC(F)c1cc(C2CO2)n[nH]1 < FC(F)C1=C[C@@H]([C@H]2CO2)N=N1
0.0, 8.4 ± 0.8, 25.8 ± 0.8, 31.2 ± 0.8, 33.3 ± 0.8, 63.1 ± 0.8

CN/C=C\C(C(=O)F)=C(/C)O < CC1(O)CNC=C/C1=C(/O)F < C[C@@]12CN[C@@H](C/C1=C(/O)F)O2 < CN/C=C\C(C(C)=O)=C(\O)F
0.0, 6.9 ± 0.8, 14.8 ± 0.8, 21.1 ± 0.8

C#C/C(=C\C)O[SiH2]C < C=C=C(C=C)O[SiH2]C < C=C[C-](C=C)/[O+]=[SiH]\C < C=C[C-](C=C)/[O+]=[SiH]/C
0.0, 0.2 ± 0.6, 24.1 ± 2.1, 24.5 ± 2.1